Computed barriers for different R in [R]C(C=C)SC=C (gas phase, electronic energies; products apart; closed-shell steps only; lowest routes found; from a machine-learned potential, ±0.6 kcal/mol)

R = ethyl: C=CSC(C=C)CC → C=C=CCC.CC=S

| R | barrier relative to R = H (kcal/mol) | reaction energy (kcal/mol) |
|---|---|---|
| difluoromethyl | -1.4 | +30.1 |
| H | 0.0 | +31.5 |
| cyano | -2.5 | +28.0 |
| chloro | +1.3 | +32.6 |
| trifluoromethyl | -0.7 | +30.2 |
| propynyl | -3.1 | +28.9 |
| bromo | +1.4 | +32.7 |
| 2-furyl | -6.7 | +27.6 |
| oxiranyl | -2.1 | +30.2 |
| acetamido | -3.2 | +31.9 |
| phenoxy | -0.8 | +33.8 |
| 4-fluorophenyl | -5.4 | +27.9 |
| cyanomethyl | -1.0 | +31.9 |
| 4-aminophenyl | -5.2 | +28.0 |
| methoxy | -3.8 | +31.7 |
| acetyl | -6.4 | +27.2 |
| fluoromethyl | -0.6 | +31.0 |
| 4-chlorophenyl | -5.6 | +27.8 |
| tert-butyl | -2.1 | +30.1 |
| 2-hydroxyethyl | -0.5 | +31.0 |
| ethynyl | -2.7 | +28.9 |
| fluoro | +4.2 | +36.2 |
| carboxy | -5.2 | +28.1 |
| amino | -6.2 | +32.3 |
| chloromethyl | -3.1 | +30.5 |
| cyclobutyl | -1.1 | +32.2 |
| methyl | -0.3 | +31.4 |
| trifluoromethoxy | +2.4 | +34.1 |
| ethyl | -1.2 | +31.4 |
| hydroxy | -1.4 | +32.6 |
| cyclopropyl | -1.7 | +31.0 |
| isopropenyl | -5.7 | +26.5 |
| dimethylamino | -12.5 | +29.9 |
| trimethylsilyl | -5.1 | +28.4 |
| phenyl | -4.7 | +27.9 |
| benzyl | -1.0 | +31.4 |
| aminomethyl | -0.9 | +31.3 |
(R = H: 59.5 kcal/mol)